Calculated relative energies of isomers, kcal/mol (gas phase, electronic energies; best shapes found; ±0.6 kcal/mol)

isomer,energy
N[C@]12C[C@H](CC1=O)OC2=O,0.0
NC1=C2CC(CO2)OC1=O,58.3
C=C(OCC=O)C(N)=C=O,58.9

isomer,energy
CCSN(C)P=S,0.0
CN1SCCP1S,4.1
CNP(S)CC=S,9.8
C[NH+]1SCCP1[S-],10.9
C=NP(S)CCS,11.4
C/N=P/CCSS,24.9
CNSC/C=P\S,29.9

isomer,energy
CC/C(C)=C(\F)C#N,0.0
C/C=C(/C)C(F)C#N,4.2
CC1(C(F)C#N)CC1,9.2
N=C1CC2(CC2)C1F,30.6
FC1[C]NCC12CC2,48.6

isomer,energy
CC[Si]1(N)C=CC=C1O,0.0
C=C1OC=C[Si]1(N)CC,2.6
C=C1C(=O)C[Si]1(N)CC,3.8
C#C[Si](N)(CC)C(C)=O,16.2
C#C[Si](N)(CC)C(=C)O,21.1
C=C1OC(=C)[Si]1(N)CC,21.9

isomer,energy
CC(C)(CF)C(=O)O,0.0
COC(=O)C(C)CF,11.5
CO/C(O)=C(/C)CF,38.6

isomer,energy
C=N[C@@]1(F)CO[C@@H](C)[C@]1(C)F,0.0
C[C@@H](F)[C@]1(F)COC=CCN1,2.1
C=COC[C@](F)(N=C)[C@@H](C)F,17.4